Calculated relative energies of isomers, kcal/mol (gas phase, no zero-point energy; best shapes found; from a machine-learned potential, ±0.6 kcal/mol)

CCC(=O)CC(C)[SiH2]C  0.0
CC[C@H]1C[Si@@H](C)[C@@H](C)O1  0.3
C=C(CC)OC(C)[SiH2]C  21.6

C=N/C(=N/N)C(=O)/C=C/C  0.0
C=N/C(=N/N)C1=CC(C)O1  26.6
C=N/C(NN)=C1\C=C(C)O1  38.0
C=NC(=C=CC(C)O)N=N  39.6

C=NO/C(C)=C/C(C)=S  0.0
C=NOC(=C)/C=C(\C)S  6.0
C=NOC1=CC(C)(S)C1  12.6

C=NC/C(O)=C\C  0.0
C/C=C(/O)C1CN1  4.2
C=[NH+][CH-]/C(O)=C\C  20.0